Lowest calculated barriers found (electronic energies, gas phase; products apart; machine-learned potential, ±0.8 kcal/mol)

O=C(/C=C/C(O)[SiH3])OC(F)(F)F

| product | barrier (kcal/mol) | reaction energy (kcal/mol) |
|---|---|---|
| O/C=C/C=C(\O[SiH3])OC(F)(F)F | 43.0 | -7.7 |
| O=C(/C=C/C[SiH2]O)OC(F)(F)F | 58.0 | -47.0 |
| O=C(C[C@@H]1O[C@H]1[SiH3])OC(F)(F)F | 66.5 | 11.8 |
| O.O=C(C=C=C[SiH3])OC(F)(F)F | 76.7 | 17.1 |